Ring closure (ring of 4): 6 computed examples (gas phase, no zero-point energy; closed-shell steps only; from a machine-learned potential)

reaction energy, barrier in kcal/mol
- C#CN=C=C=C=C=O → O=C=C=C=C1C=C=N1: 68 ± 2, 71 ± 2
- C=C/C(Cl)=C/C(C)C → CC(C)C1CC=C1Cl: 9 ± 1, 44 ± 1
- C=N/C(F)=C(/C)C(Cl)Br → C[C@]1([C@@H](Cl)Br)CN=C1F: 3 ± 1, 44 ± 1
- CO/C=C/C1=C=C[SiH2]CC1 → COC1C=C2CC[SiH2]C=C21: -17 ± 1, 17 ± 1
- O=NC1=C(O)CCC1 → OC12CCCC1=NO2: 16 ± 1, 43 ± 1
- C=C(O)C(=C)CC(C)O → CC(O)CC1=C(O)CC1: 10 ± 1, 46 ± 1